Loss of acetaldehyde, calculated reaction energy and barrier (electronic energies, gas phase; products apart; closed-shell steps only; ±0.6 kcal/mol)

(reaction energy, barrier; kcal/mol)
CC(=S)C(C)(C)OC(C)O | CC(=S)C(C)(C)O.CC=O | 8.5 | 44.9
CC=C=NC(C)(F)OCC | C/C=C\N=C(/C)F.CC=O | 1.1 | 45.3
COCC(C)(C)C(C)=O | CC=O.COC=C(C)C | 26.4 | 74.4
CCC(CF)C(C)=O | CC/C=C/F.CC=O | 29.9 | 83.3